Computed reactions, easiest found (gas phase, electronic energies; reactants and products apart; closed-shell steps only; from a machine-learned potential)

**C=CC#CPC.COC(C)CO**

| product | reaction energy (kcal/mol) | barrier (kcal/mol) | kind |
|---|---|---|---|
| COC(C)COCCC#CPC | -11.4 ± 0.8 | 55.6 ± 0.8 | addition |

**FC(Br)CCC1CCC1**

| product | reaction energy (kcal/mol) | barrier (kcal/mol) | kind |
|---|---|---|---|
| Br.F/C=C\CC1CCC1 | 21.1 ± 0.7 | 56.0 ± 0.7 | loss of hydrogen bromide |
| C=C.C=CCCC(F)Br | 22.2 ± 0.6 | 69.3 ± 2.1 | retro-[2+2] cycloaddition |
| CC/C=C/CCC(F)Br | -4.9 ± 0.6 | 78.1 ± 2.1 |  |
| F[C@@H]1CC[C@@H](CCBr)C1 | -22.5 ± 0.6 | 89.9 ± 0.6 |  |
| Br[C@@H]1CC[C@H]2CC[C@H]21.F | -3.5 ± 0.6 | 98.9 ± 0.6 | loss of hydrogen fluoride |